[1,3] hydrogen shift, calculated reaction energy and barrier (gas phase, no zero-point energy; closed-shell steps only; from a machine-learned potential, ±0.03 eV)

(reaction energy, barrier; eV)
CC1=NN(C(C)(C)O)CN1 → C=C1[N-]N(C(C)(C)O)C[NH2+]1: 2.28, 3.80
CC1=N[C@H](N)[C@](C)(N)N=C1 → C=C1C=N[C@@](C)(N)[C@@H](N)N1: 0.00, 2.94
C=C=C(C)NCC(=C)N → C=C=C(C)NCC(C)=N: -0.18, 2.87
CCC(C)=C=CC(=O)O → C=C(/C=C\C(=O)O)CC: -0.29, 2.87